Lowest calculated barriers found (gas phase, no zero-point energy; products apart)

C=C1SC[C@H]2O[C@@]12C

| product | barrier (eV) | reaction energy (eV) |
|---|---|---|
| C=C1SCC(=O)C1C | 2.14 ± 0.09 | -0.89 ± 0.02 |
| C=C1SCC(O)C1=C | 2.53 ± 0.03 | -0.32 ± 0.02 |
| C=COC1(C)SC1=C | 2.54 ± 0.09 | 0.99 ± 0.02 |
| C=C1SC=CC1(C)O | 2.84 ± 0.02 | -0.45 ± 0.02 |
| CC1=C(C)SC=CO1 | 3.43 ± 0.02 | -0.16 ± 0.02 |

CC(C)C(=O)S

| product | barrier (eV) | reaction energy (eV) |
|---|---|---|
| CC(C)C(O)=S | 1.35 ± 0.02 | 0.10 ± 0.02 |
| CCC.O=C=S | 3.07 ± 0.02 | -0.22 ± 0.02 |
| CC(C)=C(O)S | 3.20 ± 0.02 | 0.71 ± 0.02 |
| CC(=O)C(C)S | 3.66 ± 0.02 | 0.22 ± 0.02 |